Calculated reaction path (electronic energies, gas phase; ±2 kJ/mol)

O=C1CC=CC1(O)[SiH3] → O=C1CC[C@H]2[SiH2][C@@]12O

16
reactant, positions in Å
O 0.994 -1.901 -0.891
C 0.701 -0.773 -0.577
C 1.221 0.525 -1.173
C 1.070 1.462 -0.005
C 0.359 0.917 0.990
C -0.166 -0.439 0.622
O -0.064 -1.422 1.642
Si -2.002 -0.334 0.113
H 2.239 0.407 -1.536
H 0.596 0.813 -2.023
H 1.484 2.459 0.005
H 0.116 1.392 1.929
H 0.246 -2.225 1.205
H -2.468 -1.687 -0.237
H -2.154 0.573 -1.045
H -2.753 0.197 1.264

16
transition state, 216 kJ/mol above the reactant
O 1.061 -2.026 -1.000
C 0.741 -0.926 -0.606
C 1.007 0.433 -1.231
C 0.378 1.383 -0.206
C 0.321 0.697 1.033
C 0.039 -0.678 0.678
O -0.032 -1.718 1.577
Si -1.833 -0.126 0.071
H 2.086 0.580 -1.297
H 0.583 0.497 -2.230
H 0.580 2.443 -0.248
H 0.150 1.130 2.005
H 0.273 -2.499 1.094
H -2.795 -1.270 0.205
H -0.890 1.184 -0.661
H -2.248 0.862 1.099

16
product, 31 kJ/mol relative to the reactant
O 1.422 -1.745 -1.085
C 0.744 -0.819 -0.692
C 0.772 0.619 -1.172
C 0.512 1.423 0.111
C -0.367 0.521 0.986
C -0.161 -0.931 0.475
O 0.122 -1.974 1.350
Si -1.896 -0.230 0.270
H 1.721 0.839 -1.653
H -0.022 0.765 -1.907
H 1.461 1.600 0.621
H -0.321 0.662 2.059
H 0.668 -2.588 0.839
H -2.885 -0.760 1.211
H 0.053 2.390 -0.086
H -2.406 0.192 -1.043

Bond lengths, start to saddle to product (Å; atoms in order): Si8–H15 1.48, 1.77, 3.29; C4–H15 3.50, 1.36, 1.09; C5–Si8 2.81, 2.50, 1.85